Easiest reactions found, calculated (electronic energies, gas phase; products apart; closed-shell steps only; from a machine-learned potential, ±3 kJ/mol)

reaction, barrier, reaction energy (kJ/mol)
CO[C@@]1(Cl)CS[C@@H]2C(=O)[C@@H]21 >> CO.O=C1C2=C(Cl)CSC12  295  169
CO[C@@]1(Cl)CS[C@@H]2C(=O)[C@@H]21 >> CO.O=C1[C@@H]2C(Cl)=CS[C@H]12  311  81